Loss of methane: 8 computed examples (electronic energies, gas phase; products apart, ions in contact; closed-shell steps only)

(barrier, reaction energy; kcal/mol)
CC1=N[C@@H](C)C[C@@H]1C>>C.CC1=C(C)N=CC1  78.4 ± 0.6  18.7 ± 0.6
CC[C@@H](P)O[C@](C)(S)CN>>C.CCC(P)OC(=S)CN  73.8 ± 0.7  5.7 ± 0.7
CCC[C@@H](SN)[C@@](C)(N)CC>>C.CCC/C(SN)=C(/N)CC  95.9 ± 0.8  11.6 ± 0.8
CN[C@@H](C)[C@H](C)OC=N>>C.C/N=C/C(C)OC=N  84.5 ± 2.1  14.6 ± 0.6
C=C(C)C(C)(O)C(C)C>>C.C=C(C)C(=O)C(C)C  89.5 ± 0.4  5.0 ± 0.4
C[SH+]C(C)=O>>C.C[S+]=C=O  65.2 ± 0.3  15.9 ± 0.3
CCC(C)[Si](C)(C)C>>C.C/C=C/[Si](C)(C)C  89.3 ± 2.1  16.1 ± 0.6
CCC(C)CO>>C.CCCC=O  97.9 ± 0.3  8.2 ± 0.2